[1,6] hydrogen shift: 5 computed examples (gas phase, no zero-point energy; closed-shell steps only; machine-learned potential)

(barrier, reaction energy; kJ/mol)
- C=[O+]CCCO → [CH]OCCC[OH2+]: 441 ± 1, 236 ± 1
- C=C(/C=C(Cl)\C(S)=C/O)CC → CC/C(C)=C/C(Cl)=C(/[S-])C=[OH+]: 158 ± 4, 98 ± 9
- O=C1C=C[C]N1 → OC1=CC=C=N1: 268 ± 9, 141 ± 9
- C=C(O)C(=O)CNO → C/C(O)=C(/[O-])C[NH+]=O: 181 ± 9, 112 ± 9
- CO[C@H](C(C)=C=N)[C@@H](C)N → CO[C@H]([C-](C)C#N)[C@@H](C)[NH3+]: 136 ± 3, 120 ± 3